Easiest reactions found, calculated (gas phase, no zero-point energy; ±0.6 kcal/mol)

Start: C/C=C/CC(=C=S)NF
- C/C=C/CC(=N)C(F)=S: ΔE -59.7 kcal/mol; barrier 20.4 kcal/mol